Easiest reactions found, calculated (gas phase, electronic energies; closed-shell steps only; ±0.7 kcal/mol)

From CC[C@@]1(C)C[Si@H](F)C[C@@H]1C
  C=CC[Si@@H](F)C[C@H](C)CC   barrier 106.3 kcal/mol, reaction energy 16.2 kcal/mol